[1,3] shift of a group, calculated barrier and reaction energy (gas phase, electronic energies; closed-shell steps only)

barrier, reaction energy in kcal/mol
C=C(Cl)N1C[SiH]1C | C[SiH]1CN=C(Cl)C1 | 40.0 ± 0.5 | -26.4 ± 0.5
C=C(CSC)OC(C)=S | CSCC(=O)CC(C)=S | 53.8 ± 0.6 | -10.5 ± 0.6
N[C@](O)(Cl)[C@]1(Cl)N=CN1O | N[C@](O)(Cl)C1=N[C@@H](Cl)N1O | 54.4 ± 0.7 | -2.9 ± 0.7
C/C(O)=C(/N)C(O)P | CC(O)(O)/C(N)=C\P | 59.3 ± 0.6 | -6.6 ± 0.6
C=N[SiH2]N1CC(C)C1=C | C=N[SiH2]/N=C1\CCC1C | 62.1 ± 2.1 | -4.2 ± 0.6
C/C=C(/OC)OC(C)(C)C | CC(C)C(=O)OC(C)(C)C | 67.8 ± 0.4 | -38.4 ± 0.4